Computed reactions, easiest found (electronic energies, gas phase; relative to separate molecules; products apart, ions in contact; closed-shell steps only; from a machine-learned potential)

CNC/C(O)=C\C(C)(C)P
1. C=C(O)CC(C)(C)P.C=N; barrier 60.0 ± 0.7 kcal/mol; ΔE = 15.8 ± 0.7 kcal/mol
2. CC(C)(P)C=C=O.CNC; barrier 98.4 ± 0.7 kcal/mol; ΔE = 19.2 ± 0.7 kcal/mol  (loss of dimethylamine)

C=NC(C)(Cl)C(=C)CO
1. C=NC(=C)C(=C)CO.Cl; barrier 41.9 ± 0.6 kcal/mol; ΔE = 16.7 ± 0.6 kcal/mol  (loss of hydrogen chloride)
2. C#N.C/C(Cl)=C(\C)CO; barrier 46.4 ± 0.7 kcal/mol; ΔE = 2.3 ± 0.6 kcal/mol  (loss of hydrogen cyanide)
3. C#N.C/C(Cl)=C(/C)CO; barrier 47.0 ± 0.6 kcal/mol; ΔE = 2.5 ± 0.6 kcal/mol  (loss of hydrogen cyanide)
4. C=C1COCNC1(C)Cl; barrier 53.8 ± 0.7 kcal/mol; ΔE = -13.1 ± 0.6 kcal/mol
5. CC1(Cl)NCC/C1=C\O; barrier 61.0 ± 0.6 kcal/mol; ΔE = -18.0 ± 0.6 kcal/mol
6. C#CCO.C/N=C(/C)Cl; barrier 67.7 ± 0.6 kcal/mol; ΔE = 32.1 ± 0.6 kcal/mol
7. C=C1[C@@H](O)CN[C@]1(C)Cl; barrier 68.0 ± 2.1 kcal/mol; ΔE = -17.6 ± 0.6 kcal/mol
8. C=N[C@@](C)(Cl)[C@]1(C)CO1; barrier 73.2 ± 0.6 kcal/mol; ΔE = 6.4 ± 0.6 kcal/mol

C=C(C)[C@@H]1C(=O)OC[C@@H]1S
1. CC1(C)S[C@H]2COC(=O)[C@H]21; barrier 51.5 ± 2.1 kcal/mol; ΔE = -7.0 ± 0.7 kcal/mol
2. C[C@@H]1CS[C@H]2COC(=O)[C@@H]12; barrier 58.3 ± 2.1 kcal/mol; ΔE = -21.1 ± 0.7 kcal/mol
3. C[C@H]1CS[C@H]2COC(=O)[C@H]21; barrier 60.7 ± 2.1 kcal/mol; ΔE = -19.8 ± 0.7 kcal/mol
4. C=C(C)/C=C(\O)OCC=S; barrier 62.4 ± 0.7 kcal/mol; ΔE = 38.7 ± 0.7 kcal/mol
5. C=C(C)C1=C(O)OCC1S; barrier 80.1 ± 0.7 kcal/mol; ΔE = 16.4 ± 0.7 kcal/mol  ([1,3] hydrogen shift)
6. C=C(C)[C@H](C=O)[C@@H](S)C=O; barrier 82.7 ± 0.7 kcal/mol; ΔE = 20.8 ± 0.7 kcal/mol
7. C=C(C)C(C=S)C(=O)OC; barrier 85.3 ± 0.7 kcal/mol; ΔE = 15.7 ± 0.7 kcal/mol
8. C=C(C)C(C(=C)S)C(=O)O; barrier 85.5 ± 0.7 kcal/mol; ΔE = 6.5 ± 0.7 kcal/mol

C#CN1CCN1.C=N/N=C/O
1. C=C=[N+]1CCN1.C=N/N=C/[O-]; barrier 18.2 ± 0.8 kcal/mol; ΔE = 4.0 ± 0.8 kcal/mol  (hydrogen transfer between molecules)
2. C=N/N=C/OC(=C)N1CCN1; barrier 23.1 ± 0.8 kcal/mol; ΔE = -33.9 ± 0.8 kcal/mol  (addition)
3. C#CN1CCN1C(O)/N=N/C; barrier 60.3 ± 0.8 kcal/mol; ΔE = -12.2 ± 0.8 kcal/mol  (addition)